Lowest calculated barriers found (electronic energies, gas phase; products apart; from a machine-learned potential)

reaction, reaction energy, barrier (eV)
C/N=C\C[N+](=O)[O-]>>C=[N+]([O-])O.[C-]#[N+]C  1.29 ± 0.02  2.36 ± 0.02
C/N=C\C[N+](=O)[O-]>>C/N=C\CON=O  0.08 ± 0.02  2.76 ± 0.02
C/N=C\C[N+](=O)[O-]>>CON1CC=NO1  1.15 ± 0.02  3.62 ± 0.09
C#CC/C(C)=N\C>>C=NC1(C)CC1=C  0.28 ± 0.02  2.15 ± 0.02
C#CC/C(C)=N\C>>C#CCC(=C)NC  0.04 ± 0.02  2.84 ± 0.02
C#CC/C(C)=N\C>>C/N=C(/C)C1C=C1  0.80 ± 0.02  3.15 ± 0.02